Easiest reactions found, calculated (gas phase, no zero-point energy; reactants and products apart; closed-shell steps only; machine-learned potential)

**CC/C=C(\N)CC**

| product | barrier (eV) | reaction energy (eV) | kind |
|---|---|---|---|
| CCCC(=N)CC | 2.93 ± 0.02 | -0.12 ± 0.02 | [1,3] hydrogen shift |
| C.C=CC(=N)CC | 2.99 ± 0.02 | 0.69 ± 0.02 | loss of methane |
| C[CH-]/C([NH3+])=C/CC | 3.35 ± 0.02 | 2.88 ± 0.02 | [1,3] hydrogen shift |
| CCC(N)C1CC1 | 4.04 ± 0.09 | 0.52 ± 0.02 |  |

**C=CC1(O)COCN=C1C**

| product | barrier (eV) | reaction energy (eV) | kind |
|---|---|---|---|
| C=CC1(O)COCNC1=C | 3.05 ± 0.03 | 0.35 ± 0.03 | [1,3] hydrogen shift |
| C=CC1=C(C)N=COC1.O | 3.21 ± 0.03 | 0.11 ± 0.03 | loss of water |
| C=C=C1COCN=C1C.O | 3.56 ± 0.03 | 0.95 ± 0.03 | loss of water |
| C=C.CC1=NCOCC1=O | 3.80 ± 0.03 | 0.69 ± 0.03 | loss of ethylene |
| C=CC(=O)COC/N=C/C | 4.05 ± 0.03 | 0.55 ± 0.03 |  |
| C=CC(=O)/C(C)=N\COC | 4.10 ± 0.03 | 0.55 ± 0.03 |  |

**CP1CC(=S)S1.OCSC#CS**

| product | barrier (eV) | reaction energy (eV) | kind |
|---|---|---|---|
| CP1CC(S)(C(=C=S)SCO)S1 | 0.65 ± 0.04 | -1.12 ± 0.04 | addition |
| CP1CC(SC(=C=S)SCO)S1 | 0.92 ± 0.04 | -1.13 ± 0.04 | addition |
| CP1C=C(S/C(=C/S)SCO)S1 | 1.30 ± 0.04 | -1.29 ± 0.04 | addition |

**C[C@H]1OCC=N[C@H]1Cl**

| product | barrier (eV) | reaction energy (eV) | kind |
|---|---|---|---|
| CC1C=NC=CO1.Cl | 1.98 ± 0.02 | 0.56 ± 0.02 | loss of hydrogen chloride |
| C[C@@H]1C=N[C@H](Cl)CO1 | 2.28 ± 0.02 | 0.00 ± 0.02 | [1,3] shift of a group |
| C=C/N=C/Cl.CC=O | 2.30 ± 0.02 | 0.99 ± 0.02 | retro-[4+2] cycloaddition |
| CC1=CN=CCO1.Cl | 2.81 ± 0.09 | 0.46 ± 0.02 | loss of hydrogen chloride |
| C/C=C(Cl)\N=C/CO | 3.44 ± 0.02 | 0.59 ± 0.02 |  |
| C=CNC(Cl)C(C)=O | 3.72 ± 0.03 | -0.23 ± 0.02 |  |
| CCC(Cl)/N=C\C=O | 4.00 ± 0.09 | 0.35 ± 0.02 |  |

**CCC1CN(O)/C1=N\C**

| product | barrier (eV) | reaction energy (eV) | kind |
|---|---|---|---|
| CCC(C#[N+]C)C[N-]O | 2.49 ± 0.09 | 2.14 ± 0.09 | ring opening |
| C=NO.CCC=C=NC | 2.84 ± 0.03 | 1.01 ± 0.03 | retro-[2+2] cycloaddition |

**S=C1CCC(Br)[SiH2]1**

| product | barrier (eV) | reaction energy (eV) | kind |
|---|---|---|---|
| S=C1CCC[SiH]1Br | 2.20 ± 0.02 | -1.57 ± 0.02 |  |
| Br.S=C1CC=C[SiH2]1 | 2.38 ± 0.02 | 0.76 ± 0.02 | loss of hydrogen bromide |
| SC1=[SiH]C(Br)CC1 | 2.55 ± 0.02 | 0.89 ± 0.02 | [1,3] hydrogen shift |
| SC1=CCC(Br)[SiH2]1 | 2.59 ± 0.02 | -0.09 ± 0.02 | [1,3] hydrogen shift |
| S=C1CC(Br)C[SiH2]1 | 2.67 ± 0.02 | -0.08 ± 0.02 |  |

**PSCS.[O-]C12[N+]#S1=C2Br**

| product | barrier (eV) | reaction energy (eV) | kind |
|---|---|---|---|
| [O-]C1=C(Br)[S+](SCSP)N1 | 0.27 ± 0.03 | -1.12 ± 0.03 |  |

**C=C(SN)C1(C)CC1**

| product | barrier (eV) | reaction energy (eV) | kind |
|---|---|---|---|
| C=C/C(C)=C(\C)SN | 2.81 ± 0.09 | -0.36 ± 0.02 |  |
| C=C(CC)C(=C)SN | 3.04 ± 0.09 | -0.29 ± 0.02 |  |

**N=C=CCCN**

| product | barrier (eV) | reaction energy (eV) | kind |
|---|---|---|---|
| [NH-]C1=CCC[NH2+]1 | 0.86 ± 0.02 | 0.62 ± 0.02 | ring closure (ring of 5) |
| N=C[C@H]1C[C@@H]1N | 2.29 ± 0.02 | -0.12 ± 0.02 |  |
| C=CC=N.C=N | 2.64 ± 0.02 | 0.64 ± 0.02 |  |
| N#CCCCN | 2.87 ± 0.02 | -1.20 ± 0.02 |  |
| C=CC=C=N.N | 3.03 ± 0.02 | 0.49 ± 0.02 | loss of ammonia |
| NC#CCCN | 3.74 ± 0.02 | 0.46 ± 0.02 |  |

**B/C(=C\C/C=N\N)NC**

| product | barrier (eV) | reaction energy (eV) | kind |
|---|---|---|---|
| C[NH+]1[BH2-]/C1=C\C/C=N\N | 0.39 ± 0.03 | -0.04 ± 0.03 | ring closure (ring of 3) |
| [BH3-]/C(=C\C/C=N\N)[NH+]=C | 1.89 ± 0.03 | 1.11 ± 0.03 | [1,4] hydrogen shift |
| B/C(CC/C=N\N)=N\C | 2.75 ± 0.03 | 0.23 ± 0.03 | [1,3] hydrogen shift |

**C1=NC2=C(C1)CC2**

| product | barrier (eV) | reaction energy (eV) | kind |
|---|---|---|---|
| C1=C2CCC2=NC1 | 1.16 ± 0.02 | -0.18 ± 0.02 | [1,5] hydrogen shift |
| C1=CC2CCC2=N1 | 1.36 ± 0.02 | -0.41 ± 0.02 | [1,5] hydrogen shift |
| C=C1CC=NC1=C | 1.38 ± 0.02 | -1.12 ± 0.02 | ring opening |
| C1=C2CCN=C2C1 | 3.49 ± 0.02 | 0.09 ± 0.02 | [1,5] hydrogen shift |

**CC(=N)/N=C\O.COC(=N)C=O**

| product | barrier (eV) | reaction energy (eV) | kind |
|---|---|---|---|
| COC(N)(C=O)N/C(C)=N\C=O | 0.86 ± 0.04 | -0.32 ± 0.04 | addition |
| C=C(/N=C\O)NC(O)C(=N)OC | 1.23 ± 0.04 | -0.09 ± 0.04 | addition |
| C/C(N)=N/C(O)COC(=N)C=O | 3.33 ± 0.04 | -0.51 ± 0.04 | addition |
| CO[C@]1(C=O)NNC(C)=N[C@@H]1O | 4.09 ± 0.04 | 0.63 ± 0.04 | [4+2] cycloaddition |